Lowest calculated barriers found (gas phase, electronic energies; reactants and products apart; closed-shell steps only; ±0.6 kcal/mol)

reactant: CC(C)[C@@H](N)[C@H](N)N(C)S
product: CC(C)C(N)C=N.CNS
barrier: 59 kcal/mol
reaction energy: 19 kcal/mol

reactant: CC(C)[C@@H](N)[C@H](N)N(C)S
product: CC(C)C([NH3+])[C-](N)N(C)S
barrier: 70 kcal/mol
reaction energy: 59 kcal/mol

reactant: CN.COC(=O)CC=O
product: CNC(O)CC(=O)OC
barrier: 25 kcal/mol
reaction energy: -17 kcal/mol

reactant: CN.COC(=O)CC=O
product: CNC(O)(CC=O)OC
barrier: 39 kcal/mol
reaction energy: 1 kcal/mol

reactant: CN.COC(=O)CC=O
product: CC=O.CNC(=O)OC
barrier: 52 kcal/mol
reaction energy: -12 kcal/mol